Calculated reactions, lowest barriers found (electronic energies, gas phase; products apart; closed-shell steps only; ±0.6 kcal/mol)

# C=C(C)C(O)(OC)C1=NOC1

| product | barrier (kcal/mol) | reaction energy (kcal/mol) | kind |
|---|---|---|---|
| C=C(C)C(=O)C1=NOC1.CO | 43 | 9 | loss of methanol |
| C=C(C)/C(O)=C1\CON1.C=O | 53 | 24 | loss of formaldehyde |

# C=C(C)[C@H]([SiH2]C)[C@@H](C)O

| product | barrier (kcal/mol) | reaction energy (kcal/mol) | kind |
|---|---|---|---|
| C=C(C)/C(=C/C)[SiH2]C.O | 66 | 13 | loss of water |
| C[SiH2][C@@H]1[C@@H](C)OC1(C)C | 67 | 4 |  |
| C=C(C)C[SiH2]C.CC=O | 84 | 14 | loss of acetaldehyde |

# CN(/C=C/F)C(C)(O)O

| product | barrier (kcal/mol) | reaction energy (kcal/mol) | kind |
|---|---|---|---|
| C/N=C/CF.CC(=O)O | 32 | -7 | loss of acetic acid |
| CC(=O)N(C)/C=C/F.O | 36 | -4 | loss of water |
| CC(=O)O.CN/C=C/F | 40 | -1 | loss of acetic acid |
| C/N=C/CF.C=C(O)O | 62 | 20 |  |
| C/N=C\CF.C=C(O)O | 63 | 24 |  |
| C.CN(/C=C/F)C(=O)O | 75 | -12 | loss of methane |
| C#CN(C)C(C)(O)O.F | 76 | 27 | loss of hydrogen fluoride |